Calculated reaction path (gas phase, electronic energies; from a machine-learned potential, ±0.6 kcal/mol)

C=NB1[C@H]2[C@H](C)[C@]12CF → C=NB1CC(C)/C1=C/F

Reactant (Å):
C -2.4 -2.1 -1.3
N -1.8 -1.9 -0.2
B -0.9 -0.9 0.1
C -0.8 0.5 0.8
C 0.7 0.4 1.3
C 1.5 1.7 1.3
C 0.5 -0.4 0.1
C 0.9 0.2 -1.2
F 0.3 -0.4 -2.2
H -2.2 -1.5 -2.2
H -3.1 -3.0 -1.4
H -1.2 -0.3 1.5
H 0.8 -0.1 2.3
H 1.3 2.3 2.2
H 2.6 1.5 1.3
H 1.3 2.3 0.5
H 0.7 1.3 -1.3
H 2.0 0.1 -1.3

Transition state (Å), 24.4 kcal/mol above it:
C -2.6 -2.3 -1.1
N -1.7 -1.6 -0.6
B -0.8 -0.7 -0.2
C -0.8 0.7 0.7
C 0.7 0.3 1.1
C 1.7 1.4 1.4
C 0.8 -0.6 -0.2
C 1.0 0.4 -1.2
F 0.7 -0.0 -2.5
H -2.9 -2.2 -2.1
H -3.1 -3.1 -0.5
H -1.5 0.9 1.5
H 0.6 -0.3 2.0
H 1.5 1.9 2.3
H 2.7 1.0 1.4
H 1.7 2.1 0.6
H 0.1 1.1 -0.8
H 1.9 1.0 -1.3

Product (Å), at -66.3 kcal/mol:
C -2.6 -1.8 -1.5
N -1.8 -1.2 -0.9
B -0.8 -0.5 -0.2
C -0.9 0.5 1.1
C 0.7 0.4 1.1
C 1.4 1.8 1.0
C 0.7 -0.4 -0.2
C 1.7 -0.7 -1.0
F 1.6 -1.4 -2.1
H -3.1 -1.5 -2.4
H -2.9 -2.8 -1.2
H -1.4 0.2 2.0
H 1.0 -0.2 1.9
H 1.3 2.3 1.9
H 2.5 1.6 0.9
H 1.1 2.4 0.2
H -1.2 1.5 0.8
H 2.8 -0.5 -0.8

Bond lengths, start to saddle to product (Å; atoms in order): C4-C7 1.74, 2.13, 2.23; C8-H17 1.09, 1.30, 4.11; C4-H17 2.68, 1.70, 1.09


C/C=C(/CN)CF → C=CC(=C)CN.F (loss of hydrogen fluoride)

Reactant (Å):
C 0.7 -2.2 0.0
C 0.1 -0.9 -0.4
C 0.0 0.3 0.2
C -0.6 1.5 -0.4
N -1.3 1.2 -1.6
C 0.6 0.5 1.6
F 1.5 1.6 1.5
H 1.3 -2.1 0.9
H -0.1 -2.9 0.2
H 1.3 -2.6 -0.8
H -0.4 -0.9 -1.4
H 0.2 2.2 -0.6
H -1.2 2.0 0.4
H -2.2 0.7 -1.4
H -1.6 2.1 -2.1
H -0.2 0.8 2.3
H 1.1 -0.4 2.0

Transition state (Å), 61.5 kcal/mol above it:
C 1.1 -1.8 -0.1
C 0.3 -0.8 -0.6
C -0.3 0.2 0.2
C -0.8 1.5 -0.4
N -1.7 1.2 -1.5
C -0.1 0.1 1.6
F 2.1 -0.1 1.6
H 1.8 -1.0 0.6
H 0.7 -2.4 0.8
H 1.6 -2.4 -0.8
H 0.3 -0.6 -1.7
H 0.0 2.1 -0.7
H -1.3 2.1 0.4
H -2.5 0.8 -1.2
H -1.9 2.0 -2.0
H -0.2 0.9 2.2
H 0.1 -0.9 2.1

Product (Å), at 6.3 kcal/mol:
C 0.7 -1.9 -0.3
C 0.5 -0.6 -0.5
C -0.2 0.4 0.3
C -0.9 1.5 -0.3
N -1.8 1.0 -1.4
C -0.3 0.2 1.7
F 3.2 -0.8 1.1
H 2.4 -0.9 0.6
H 0.2 -2.4 0.6
H 1.2 -2.5 -1.0
H 0.9 -0.2 -1.5
H -0.1 2.1 -0.8
H -1.4 2.1 0.4
H -2.5 0.5 -1.0
H -2.2 1.8 -1.9
H -0.8 0.9 2.3
H 0.3 -0.6 2.2

Changing bonds at start, saddle and product (Å; atoms numbered as listed): C1-H8 1.09, 1.24, 2.21; C6-F7 1.40, 2.13, 3.64; F7-H8 3.69, 1.39, 0.93


C=NCOC(C)(C)F → C=NCF.CC(C)=O (loss of acetone)

Reactant (Å):
C 1.8 -2.0 0.2
N 1.9 -1.3 -0.9
C 1.4 0.0 -0.9
O 0.8 0.5 0.3
C -0.6 0.3 0.4
C -1.1 1.4 1.4
C -1.4 0.3 -0.9
F -0.8 -0.9 1.0
H 2.2 -3.0 0.1
H 1.4 -1.7 1.1
H 2.3 0.7 -1.0
H 0.8 0.2 -1.8
H -2.1 1.2 1.6
H -1.0 2.4 0.9
H -0.5 1.3 2.3
H -2.5 0.2 -0.7
H -1.2 1.2 -1.5
H -1.1 -0.6 -1.5

Transition state (Å), 48.0 kcal/mol above it:
C 1.2 -1.8 0.3
N 1.4 -1.2 -0.9
C 1.8 0.1 -0.8
O 0.7 1.0 0.1
C -0.5 0.7 0.1
C -1.3 1.3 1.3
C -1.2 0.2 -1.1
F -0.3 -1.2 1.0
H 0.9 -2.8 0.2
H 1.8 -1.4 1.1
H 2.6 0.3 -0.1
H 1.9 0.7 -1.7
H -2.0 0.5 1.6
H -1.9 2.1 0.9
H -0.6 1.6 2.0
H -2.1 -0.3 -0.7
H -1.5 1.1 -1.6
H -0.6 -0.5 -1.6

Product (Å), at 6.0 kcal/mol:
C 1.0 -1.8 0.4
N 1.3 -1.7 -1.0
C 2.2 -0.9 -1.3
O 0.7 1.4 0.3
C -0.5 1.2 0.3
C -1.4 1.3 1.5
C -1.2 1.0 -1.0
F -0.4 -1.8 0.5
H 1.3 -2.8 0.7
H 1.4 -1.1 1.0
H 2.7 -0.2 -0.5
H 2.5 -0.7 -2.3
H -1.8 0.2 1.7
H -2.3 1.9 1.3
H -0.8 1.6 2.4
H -1.9 0.1 -0.9
H -1.9 1.8 -1.3
H -0.5 0.8 -1.8

Bond lengths, start to saddle to product (Å; atoms in order): C3-O4 1.42, 1.65, 3.16; C5-F8 1.40, 2.11, 3.00; C1-F8 3.00, 1.77, 1.38